Calculated reactions, lowest barriers found (gas phase, no zero-point energy; machine-learned potential, ±0.7 kcal/mol)

reaction, barrier, reaction energy (kcal/mol)
CC1C(F)=C(F)C(O)=C1P >> CC1=C(F)C(F)=C(O)C1P  37.4  1.5
CC1C(F)=C(F)C(O)=C1P >> CC1=C(P)C(O)=C(F)C1F  39.0  2.7
CC1C(F)=C(F)C(O)=C1P >> CC1(F)C=C(P)C(O)=C1F  50.8  2.3
CC1C(F)=C(F)C(O)=C1P >> CC1(P)C=C(F)C(F)=C1O  57.1  4.3
CC1C(F)=C(F)C(O)=C1P >> C[C@@H]1C(=P)C(O)=C(F)[C@@H]1F  57.5  -4.7
CC1C(F)=C(F)C(O)=C1P >> C[C@@H]1C(=P)C(O)=C(F)[C@H]1F  58.3  -5.6
CC1C(F)=C(F)C(O)=C1P >> OC1=C(F)[C@@]2(F)C[C@H]2[C@@H]1P  76.4  13.7
CC1C(F)=C(F)C(O)=C1P >> CC(C(P)=C=O)/C(F)=C/F  95.5  12.9